Calculated relative energies of isomers, kcal/mol (gas phase, electronic energies; best shapes found; from a machine-learned potential, ±0.6 kcal/mol)

| isomer | energy |
|---|---|
| C=C1CNC(C)(C)C1O | 0.0 |
| CC1(C)C=C(CO)CN1 | 1.2 |
| C[C@]12C[C@H]1[C@H](CO)CN2 | 9.7 |
| C=C(CO)CN=C(C)C | 10.0 |
| CC1(C)CC2(CN1)CO2 | 11.6 |
| C=C(C)/C=C(\CN)CO | 14.1 |
| C=NC(C)(C)/C=C/CO | 17.3 |

| isomer | energy |
|---|---|
| C=C1CCC(=O)C1NC(C)=O | 0.0 |
| C=C1CC/C(=C/NC(C)=O)O1 | 11.5 |
| C#CCC/C(O)=C/NC(C)=O | 34.7 |

| isomer | energy |
|---|---|
| O=C(CCCl)CB(O)O | 0.0 |
| OB(O)/C=C(\O)CCCl | 2.1 |
| OB(O)C(Cl)C1(O)CC1 | 19.4 |

| isomer | energy |
|---|---|
| NSCC1CCC1=O | 0.0 |
| NSCC1(C=O)CC1 | 7.1 |
| NSCC1=C(O)CC1 | 10.3 |
| NSCC1CC=C1O | 14.0 |